Isomers by computed energy, eV (gas phase, no zero-point energy; best shapes found; machine-learned potential)

C[SiH2]/N=C/C#N  0.00
C[SiH2]/N=C\C#N  0.02 ± 0.02
C=NC[SiH2]C#N  0.48 ± 0.02
N#CCN1C[SiH2]1  1.25 ± 0.02
N#CC[NH+]1C[SiH-]1  1.72 ± 0.02

---

CCC(C)N(C)C(=N)F  0.00
CCC(C)/N=C(\F)NC  0.00
CCC(C)N/C(F)=N/C  0.04 ± 0.03

---

N/C(N=O)=N\N1CC1  0.00
CC/N=N/C(=N)N=O  0.02 ± 0.09
N/C(=N/O)N1C2CN21  0.50 ± 0.02

---

CB(N)SC1CN1  0.00
CSB(N)C1CN1  0.05 ± 0.02
C[B-]1(CC=N)[NH2+]S1  0.82 ± 0.02
C/[NH+]=C/[B-]1(C)NS1  1.35 ± 0.02
C[B-]1(C2CN2)[NH2+]S1  1.43 ± 0.02
C[BH-]([NH+]=S)C1CN1  3.49 ± 0.02

---

C/C=C/C(S)=C(/C)CC  0.00
C=C/C=C(\S)C(C)CC  0.06 ± 0.03
C=C(C)/C(S)=C\C(C)C  0.09 ± 0.03

---

CC1=CC(Cl)CCO1  0.00
C[C@@H]1C[C@@H](Cl)C=CO1  0.06 ± 0.02
C[C@H]1OC[C@@H]2[C@H](Cl)[C@@H]21  0.85 ± 0.02

---

C[C@H]1CCC[C@@H]1/N=C\O  0.00
C[C@H]1CCCC=N[C@@H]1O  0.16 ± 0.03
C=C/N=C(/O)C(C)CC  0.32 ± 0.03
CC(C=O)CCCC=N  0.52 ± 0.03
C=CCCCC/N=C\O  0.84 ± 0.03

---

S=C/C=C1\CCCC=N1  0.00
S=C=CC1=NCCCC1  0.18 ± 0.03
S=C=C=C1CCCCN1  0.39 ± 0.03
S=C/C=C1/CCC2CN12  0.84 ± 0.03
SC1=CC12CCCC=N2  1.55 ± 0.03

---

C=C(O)C(=O)NC=O  0.00
O=C1NCOC=C1O  0.23 ± 0.02
O=C1COCNC1=O  0.37 ± 0.02
O=C1COCN=C1O  0.61 ± 0.02
C=NC(=O)C(=O)CO  1.04 ± 0.02
N=COCC(=O)C=O  1.26 ± 0.02
O=C1N2COCC12O  1.87 ± 0.02

---

BN=C=CCC#CC  0.00
[BH3-][N+]#C/C=C/C#CC  0.47 ± 0.02
[BH3-][N+]#CCC=C=C=C  1.12 ± 0.02